Computed reactions and their energies (gas phase, no zero-point energy; products apart; closed-shell steps only)

reactant: O/C=C1\OC(F)=CS1
product: OC1[C]OC(F)=CS1
reaction energy: 1.96 ± 0.03 eV

reactant: O/C=C1\OC(F)=CS1
product: O[C]C1OC(F)=CS1
reaction energy: 1.85 ± 0.02 eV

reactant: O/C=C1\OC(F)=CS1
product: [O-]/C=C1\[OH+]C(F)=CS1
reaction energy: 2.88 ± 0.03 eV

reactant: O/C=C1\OC(F)=CS1
product: O=C[C@@]12O[C@H](F)[C@@H]1S2
reaction energy: 0.42 ± 0.02 eV


reactant: C=C=C(OC=C)C(F)=C=O
product: C=COC1=C(F)C(=O)C1=C
reaction energy: -1.30 ± 0.03 eV

reactant: C=C=C(OC=C)C(F)=C=O
product: O=C=C(F)C#CCCC=O
reaction energy: -0.84 ± 0.03 eV

reactant: C=C=C(OC=C)C(F)=C=O
product: C#C/C(OC=C)=C(/F)C=O
reaction energy: -0.55 ± 0.03 eV

reactant: C=C=C(OC=C)C(F)=C=O
product: C=C=O.CC#CC(F)=C=O
reaction energy: 0.00 ± 0.03 eV

reactant: C=C=C(OC=C)C(F)=C=O
product: C=C=C=C(F)C=O.C=C=O
reaction energy: -0.07 ± 0.03 eV


reactant: CSC1(C)NCC12CC2
product: CC1=NCC12CC2.CS
reaction energy: 0.73 ± 0.03 eV

reactant: CSC1(C)NCC12CC2
product: CNCC1(C(C)=S)CC1
reaction energy: -0.27 ± 0.03 eV


reactant: CC(F)(CO)C(S)=C=O
product: CC1(F)COC(O)=C1S
reaction energy: -0.57 ± 0.03 eV

reactant: CC(F)(CO)C(S)=C=O
product: C=C(CO)C(S)=C=O.F
reaction energy: 0.70 ± 0.03 eV

reactant: CC(F)(CO)C(S)=C=O
product: C[C@@](F)(CO)[C@@H]1SC1=O
reaction energy: 0.02 ± 0.03 eV

reactant: CC(F)(CO)C(S)=C=O
product: C[C@@]1(F)COC(=O)[C@H]1S
reaction energy: -1.21 ± 0.03 eV

reactant: CC(F)(CO)C(S)=C=O
product: CC(F)(CO)C(=S)C=O
reaction energy: 0.08 ± 0.03 eV

reactant: CC(F)(CO)C(S)=C=O
product: C=O.CC(F)C(S)=C=O
reaction energy: 1.01 ± 0.03 eV


reactant: COCC(=O)[C@@H]1CC[C@H]1C
product: CO/C=C(\O)[C@@H]1CC[C@H]1C
reaction energy: 0.27 ± 0.02 eV

reactant: COCC(=O)[C@@H]1CC[C@H]1C
product: C.C[C@@H]1CC[C@H]1C(=O)C=O
reaction energy: 0.07 ± 0.02 eV


reactant: CCC(F)C#CCl
product: C=C.FC=C=CCl
reaction energy: 1.14 ± 0.02 eV

reactant: CCC(F)C#CCl
product: C/C=C/C#CCl.F
reaction energy: 0.35 ± 0.02 eV

reactant: CCC(F)C#CCl
product: CCC=C=C(F)Cl
reaction energy: -0.09 ± 0.02 eV


reactant: S=C=C1NC2=C1SCNN2
product: C=N.N=C1NC(=C=S)C1=S
reaction energy: -0.48 ± 0.03 eV

reactant: S=C=C1NC2=C1SCNN2
product: N=C1NNCSC1=C=C=S
reaction energy: -1.10 ± 0.03 eV

reactant: S=C=C1NC2=C1SCNN2
product: C=NNC1=C(S)C(=C=S)N1
reaction energy: 0.05 ± 0.03 eV

reactant: S=C=C1NC2=C1SCNN2
product: C=NNC1NC(=C=S)C1=S
reaction energy: -0.24 ± 0.03 eV

reactant: S=C=C1NC2=C1SCNN2
product: S=CC1=C2SCNNC2=N1
reaction energy: -0.11 ± 0.09 eV

reactant: S=C=C1NC2=C1SCNN2
product: S=CC1=C2SCNN=C2N1
reaction energy: -1.01 ± 0.03 eV


reactant: NC1(CP)CCO1
product: C=C(N)CP.C=O
reaction energy: 0.66 ± 0.02 eV

reactant: NC1(CP)CCO1
product: C=C.NC(=O)CP
reaction energy: -0.28 ± 0.02 eV

reactant: NC1(CP)CCO1
product: NC1(P)CCOC1
reaction energy: -0.23 ± 0.02 eV